Ring closure (ring of 6), calculated (gas phase, no zero-point energy)

(barrier, reaction energy; kJ/mol)
BC/C=C(F)\C(S)=C\N=C=C → C=C=NC1[BH2-]CC=C(F)C1=[SH+]: 75 ± 3, -6 ± 3
C=NC(=C)[SiH](C)C1=CN1 → C=C1[N-]C[C@H]2[NH+]=C2[Si@@H]1C: 95 ± 3, 41 ± 9
O=C(O)/C=C(/O)C#CS → OC1=C=C(S)OC(O)=C1: 100 ± 3, 70 ± 3
C=C=C=NC=S → C1#CN=CSC1: 126 ± 2, 59 ± 2
C#C/C(=N\N=C)C(C)=O → CC(=O)C1=C=CCN=N1: 134 ± 3, 51 ± 3